Calculated reaction energies (gas phase, electronic energies; reactants and products apart; machine-learned potential, ±0.6 kcal/mol)

From C#C[C@H]1CPC[C@H]1C
→ C=C=CCPCC=C: ΔE = 19.7 kcal/mol
→ C#C.CC1C=CPC1: ΔE = 26.7 kcal/mol


From C/N=C\CN.CC(=C=S)CN
→ C=N[C@H](CN)C(=S)[C@@H](C)CN: ΔE = -27.3 kcal/mol
→ C=N[C@H](CN)[C@@](C)(C=S)CN: ΔE = -24.7 kcal/mol


From C=C1OC[BH-]2[NH2+]C21C
→ C=C1OCB(N)C1C: ΔE = -32.3 kcal/mol
→ CC1=C(C)OCBN1: ΔE = -25.9 kcal/mol
→ C=C1OCBNC1C: ΔE = -21.0 kcal/mol
→ CC1=[O+]C[BH-]2NC21C: ΔE = 3.9 kcal/mol
→ C=C(O)C1(C)NB1C: ΔE = -1.6 kcal/mol
→ C#CC1(C)[NH2+][BH-]1CO: ΔE = 29.2 kcal/mol